Calculated barriers (electronic energies, gas phase; machine-learned potential)

reactant: O=[C:1](CCl)[C:2]1=[N:3][NH:4]1
product: O=[C:1](CCl)[N:3]=[C:2]=[NH:4]
bonds: broken C1–C2, N3–N4; formed C1–N3
barrier: 0.93 ± 0.09 eV

reactant: O=[C:1]([CH2:2]Cl)[C:3]1=[N:4][NH:5]1
product: Cl[CH2:2][NH:5][C:3]#[N:4].[O+]#[C-:1]
bonds: broken C1–C2, C1–C3, N4–N5; formed C2–N5
barrier: 2.31 ± 0.09 eV

reactant: ClCC(C1=N[NH:2]1)=[O:1]
product: ClCC(=C1N=[N:2]1)[OH:1]
bonds: broken N2–H3; formed O1–H3
barrier: 2.70 ± 0.09 eV

reactant: Cl[CH2:2]C(C1=NN1)=[O:1]
product: Cl/[CH:2]=C(\C1=NN1)[OH:1]
bonds: broken C2–H3; formed O1–H3
barrier: 3.00 ± 0.02 eV